Loss of propene, calculated (gas phase, electronic energies; closed-shell steps only; from a machine-learned potential)

(barrier; kcal/mol)
C=CC(C)(CSC)C(C)C → C/C=C(/C)CSC.C=CC: 58 ± 1
C=CC(C)(CSC)C(C)C → C/C=C(\C)CSC.C=CC: 59 ± 1
CCCC(C=O)SC → C=CC.CS/C=C/O: 62 ± 1
B/C(CC(C)C)=C(/C)N → B/C(C)=C(/C)N.C=CC: 82 ± 2
CC(C)C(=O)/C=C/C(O)B(O)O → C=CC.O=C/C=C/C(O)B(O)O: 93 ± 1